Isomers, calculated energies in kcal/mol (electronic energies, gas phase; best shapes found; ±0.6 kcal/mol)

CC1=CC[C@H](O)[C@H]1Br  0.0
C=C[C@@H](Br)[C@@H](C)C=O  13.5
C=C[C@H](C)[C@H](Br)C=O  15.0
C[C@@H]1[C@H](Br)[C@@H]2C[C@H]1O2  23.3